Lowest calculated barriers found (gas phase, electronic energies; products apart; closed-shell steps only; machine-learned potential)

reaction, barrier, reaction energy (kcal/mol)
CS[C@@H](C)[C@@]1(C)CCCC[SiH2]1 >> C=C1CCCC[SiH2]1.CCSC  106.4 ± 0.8  20.8 ± 0.8
CC1=CC2(Cl)CN12 >> CC1=NCC(Cl)=C1  21.5 ± 2.1  -55.0 ± 0.5
CC1=CC2(Cl)CN12 >> CC1C=C(Cl)C=N1  76.9 ± 0.6  -50.8 ± 0.5
O=C(S)N1CONSC1 >> OC(=S)N1CONSC1  28.5 ± 0.6  1.4 ± 0.6
O=C(S)N1CONSC1 >> C1NCSNO1.O=C=S  38.6 ± 0.6  -0.6 ± 0.6
O=C(S)N1CONSC1 >> OC1(S)N2CON1SC2  60.7 ± 0.7  17.1 ± 0.6